Calculated reactions, lowest barriers found (gas phase, electronic energies; products apart)

reactant: CC(C#N)(C=O)CO
product: C/C(C#N)=C\O.C=O
barrier: 156 ± 2 kJ/mol
reaction energy: +97 ± 2 kJ/mol

reactant: CC(C#N)(C=O)CO
product: C=O.CC(=C=N)C=O
barrier: 201 ± 2 kJ/mol
reaction energy: +158 ± 2 kJ/mol

reactant: CC(C#N)(C=O)CO
product: C[C@]1(C#N)CO[C@@H]1O
barrier: 218 ± 2 kJ/mol
reaction energy: +43 ± 2 kJ/mol

reactant: CC(C#N)(C=O)CO
product: C=C(C#N)CO.C=O
barrier: 321 ± 3 kJ/mol
reaction energy: +129 ± 2 kJ/mol

reactant: CC(C#N)(C=O)CO
product: CC1(C=O)COC1=N
barrier: 335 ± 2 kJ/mol
reaction energy: +48 ± 2 kJ/mol


reactant: CCC(=O)CC(C)=S
product: CCC(=O)/C=C(\C)S
barrier: 221 ± 2 kJ/mol
reaction energy: +5 ± 2 kJ/mol

reactant: CCC(=O)CC(C)=S
product: C=C(C)S.CC=C=O
barrier: 232 ± 2 kJ/mol
reaction energy: +140 ± 2 kJ/mol

reactant: CCC(=O)CC(C)=S
product: CCC1(O)C=C(C)S1
barrier: 242 ± 2 kJ/mol
reaction energy: +51 ± 2 kJ/mol

reactant: CCC(=O)CC(C)=S
product: C/C=C1\CC(C)(S)O1
barrier: 250 ± 2 kJ/mol
reaction energy: +88 ± 2 kJ/mol

reactant: CCC(=O)CC(C)=S
product: CC/C(O)=C/C(C)=S
barrier: 262 ± 2 kJ/mol
reaction energy: -16 ± 2 kJ/mol

reactant: CCC(=O)CC(C)=S
product: CCC1=CC(C)(S)O1
barrier: 267 ± 2 kJ/mol
reaction energy: +109 ± 2 kJ/mol

reactant: CCC(=O)CC(C)=S
product: CCC1C=C(C)SO1
barrier: 322 ± 9 kJ/mol
reaction energy: +71 ± 2 kJ/mol